[R]COCOC with bromide (substitution at carbon): computed barriers against R (gas phase, electronic energies; relative to the pair in contact; products in contact; lowest routes found; machine-learned potential, ±0.7 kcal/mol)

R = methylthio: COCOCSC.[Br-] → COC[O-].CSCBr

R,barrier / kcal/mol,reaction energy / kcal/mol
dimethylphosphino,41.6,34.8
cyclopropyl,43.3,37.6
fluoromethyl,48.6,35.5
methylthio,49.2,38.1
phenoxy,50.7,42.8
tert-butyl,53.8,40.8